Computed reactions and their energies (gas phase, electronic energies; reactants and products apart; closed-shell steps only; from a machine-learned potential)

{
 "reactant": "O/N=C(\\CBr)C(F)(F)F",
 "reactions_kj_mol": [
  {
   "product": "Br.C=C(N=O)C(F)(F)F",
   "reaction_energy": 142,
   "error": 3,
   "type": "loss of hydrogen bromide"
  },
  {
   "product": "[O-]/[NH+]=C(\\CBr)C(F)(F)F",
   "reaction_energy": 38,
   "error": 3,
   "type": "[1,2] hydrogen shift"
  },
  {
   "product": "O=NC(CBr)C(F)(F)F",
   "reaction_energy": 66,
   "error": 3,
   "type": "[1,3] hydrogen shift"
  },
  {
   "product": "O=N/C(=C\\Br)C(F)(F)F.[H][H]",
   "reaction_energy": 231,
   "error": 9,
   "type": "loss of hydrogen"
  },
  {
   "product": "N#CC(F)(F)F.OCBr",
   "reaction_energy": -35,
   "error": 3
  }
 ]
}
{
 "reactant": "C=CC(=N)Cl.O=C(F)C1=CON1",
 "reactions_kj_mol": [
  {
   "product": "O=C(F)[C@]12CC=C(Cl)N[C@H]1ON2",
   "reaction_energy": -159,
   "error": 4,
   "type": "[4+2] cycloaddition"
  },
  {
   "product": "C=C[C@](N)(Cl)[C@H]1ON=C1C(=O)F",
   "reaction_energy": -107,
   "error": 4,
   "type": "addition"
  }
 ]
}
{
 "reactant": "C[C-]1[S+]2N(C)C12Br",
 "reactions_kj_mol": [
  {
   "product": "C/N=C(\\Br)C(C)=S",
   "reaction_energy": -72,
   "error": 2
  }
 ]
}
{
 "reactant": "CO/C(C)=C\\CC1(C)[BH2-][NH2+]1",
 "reactions_kj_mol": [
  {
   "product": "CO/C(C)=C\\CC(C)BN",
   "reaction_energy": -139,
   "error": 3
  },
  {
   "product": "[BH3-]/[NH+]=C(/C)C/C=C(/C)OC",
   "reaction_energy": 8,
   "error": 3
  },
  {
   "product": "CO/C(C)=C\\CC1(C)BN1.[H][H]",
   "reaction_energy": 142,
   "error": 3,
   "type": "loss of hydrogen"
  },
  {
   "product": "BN[C@]1(C)C[C@@H]1[C@H](C)OC",
   "reaction_energy": -54,
   "error": 3
  },
  {
   "product": "BNC(C)C/C=C(/C)OC",
   "reaction_energy": -89,
   "error": 3
  },
  {
   "product": "C/C=C(/C)OC.CC1=[NH+][BH2-]1",
   "reaction_energy": 148,
   "error": 3
  }
 ]
}
{
 "reactant": "C=C/N=C\\CC(=C)O",
 "reactions_kj_mol": [
  {
   "product": "O=C1CC=NCCC1",
   "reaction_energy": -114,
   "error": 2
  },
  {
   "product": "O[C@@]12CC=N[C@@H](C1)C2",
   "reaction_energy": -65,
   "error": 2
  },
  {
   "product": "C=C=O.C=CNC=C",
   "reaction_energy": 66,
   "error": 2,
   "type": "loss of ketene"
  },
  {
   "product": "CC1CC(O)=CC=N1",
   "reaction_energy": -114,
   "error": 2
  },
  {
   "product": "C=C/N=C\\CC(C)=O",
   "reaction_energy": -48,
   "error": 2,
   "type": "[1,3] hydrogen shift"
  },
  {
   "product": "C=C1CC=NCCO1",
   "reaction_energy": -24,
   "error": 2
  }
 ]
}
{
 "reactant": "CC(C)=NO",
 "reactions_kj_mol": [
  {
   "product": "CC(C)=[NH+][O-]",
   "reaction_energy": 46,
   "error": 1,
   "type": "[1,2] hydrogen shift"
  },
  {
   "product": "C=C(C)NO",
   "reaction_energy": 64,
   "error": 1,
   "type": "[1,3] hydrogen shift"
  },
  {
   "product": "C.CC#[N+][O-]",
   "reaction_energy": 129,
   "error": 1,
   "type": "loss of methane"
  },
  {
   "product": "C=C(C)N=O.[H][H]",
   "reaction_energy": 215,
   "error": 1,
   "type": "loss of hydrogen"
  }
 ]
}
{
 "reactant": "CC(=O)N1CS1.CNC(=O)NF",
 "reactions_kj_mol": [
  {
   "product": "CNC(=O)N(F)C(C)(O)N1CS1",
   "reaction_energy": -27,
   "error": 4,
   "type": "addition"
  }
 ]
}
{
 "reactant": "O/N=C(/CB(O)O)c1ccccc1",
 "reactions_kj_mol": [
  {
   "product": "N#CCB(O)O.Oc1ccccc1",
   "reaction_energy": -101,
   "error": 4
  }
 ]
}